Loss of carbon monoxide, calculated (gas phase, electronic energies; products apart; closed-shell steps only; machine-learned potential, ±0.5 kcal/mol)

reaction energy, barrier in kcal/mol
NCC(=O)C(=O)Cl>>NCC(=O)Cl.[C-]#[O+]  -3.6  25.5
O=C1N[C@@H]2C(=O)[C@H]12>>N=CC=C=O.[C-]#[O+]  -19.4  47.4
CC(C)=C(C)C(C)(C)C=O>>CC(C)=C(C)C(C)C.[C-]#[O+]  -0.7  49.9
O=C=C1OCCCN=C1F>>FC1=COCCC=N1.[C-]#[O+]  -1.4  64.3